Isomers, calculated energies in kcal/mol (gas phase, electronic energies; best shapes found; machine-learned potential, ±0.6 kcal/mol)

| isomer | energy |
|---|---|
| CN1SC(O)C1=O | 0.0 |
| CN(O)C(=O)C=S | 27.4 |
| O=C1C(S)CN1O | 27.7 |
| CN1OC(S)C1=O | 33.6 |
| C=[N+]([O-])/C(O)=C\S | 45.7 |

| isomer | energy |
|---|---|
| CN1C(=O)CCC1=O | 0.0 |
| COC1=NC(=O)CC1 | 24.9 |
| COC1=CCC(=O)N1 | 32.8 |
| COC1=NC(O)=CC1 | 42.1 |
| C/C=C(\N=C=O)OC | 43.2 |
| COC1=CCC(O)=N1 | 43.4 |
| C=CC(N=C=O)OC | 50.5 |